[R]C(=O)Cc1cccs1 ([1,3] hydrogen shift): calculated barriers against R (gas phase, electronic energies; closed-shell steps only; lowest routes found; ±0.03 eV)

R = dimethylphosphino: CP(C)C(=O)Cc1cccs1 → CP(C)/C(O)=C\c1cccs1

barrier, eV
CC(=O)CC(=O)Cc1cccs1 → CC(=O)C/C(O)=C\c1cccs1: 2.49
CP(C)C(=O)Cc1cccs1 → CP(C)/C(O)=C\c1cccs1: 2.74
O=C(Cc1cccs1)C1CCC1 → O/C(=C/c1cccs1)C1CCC1: 2.79
O=CCc1cccs1 → O/C=C/c1cccs1: 2.84
O=C(Cc1cccs1)C(F)F → O/C(=C/c1cccs1)C(F)F: 2.93